Easiest reactions found, calculated (gas phase, no zero-point energy; products apart)

Reactions of CB[C@H]1C[C@@H](F)[C@H]1C

| product | barrier (kcal/mol) | reaction energy (kcal/mol) | kind |
|---|---|---|---|
| C/C=C/CCB(C)F | 29.3 ± 0.6 | -57.1 ± 0.6 |  |
| C/C=C\F.C=CBC | 58.0 ± 2.1 | 19.4 ± 0.6 | retro-[2+2] cycloaddition |